Loss of methanethiol: 5 computed examples (gas phase, electronic energies; products apart; closed-shell steps only; from a machine-learned potential, ±0.6 kcal/mol)

(reaction energy, barrier; kcal/mol)
- COC(O)(SC)N(N)[SiH3] → COC(=O)N(N)[SiH3].CS: -11.0, 44.2
- C=C[C@@](C)(NCl)[C@H](O)SC → C=CC(C)(C=O)NCl.CS: 16.4, 47.2
- CSC(C)(N)CN=N → CC(=N)CN=N.CS: 19.3, 49.9
- CC[Si](C)(C)CS → C=[Si](C)CC.CS: 53.2, 90.5
- CC[Si](C)(C)CS → CC=[Si](C)C.CS: 52.5, 92.2